Calculated reactions, lowest barriers found (electronic energies, gas phase; products apart; closed-shell steps only; machine-learned potential)

CC(=C=S)ON1CC1
- CC12ON1CCC2=S: energy change -43.0 ± 0.6 kcal/mol   barrier 34.0 ± 0.6 kcal/mol

CC1CNC=C1CP
- C[C@@H]1CNC[C@]12CP2: energy change 2.9 ± 0.6 kcal/mol   barrier 59.9 ± 0.6 kcal/mol
- C[C@@H]1CN[C][C@@H]1CP: energy change 29.8 ± 0.6 kcal/mol   barrier 63.9 ± 0.6 kcal/mol
- C.PCC1=CCN=C1: energy change 10.0 ± 0.6 kcal/mol   barrier 79.9 ± 0.6 kcal/mol

C/C(N)=C(\C)N=O
- CC1=NOC1(C)N: energy change 0.1 ± 0.5 kcal/mol   barrier 32.7 ± 0.5 kcal/mol
- C=C(N)/C(C)=N/O: energy change -7.6 ± 0.5 kcal/mol   barrier 79.5 ± 0.6 kcal/mol

NC1C=CC=C1
- NC1=CC=CC1: energy change -7.8 ± 0.4 kcal/mol   barrier 25.1 ± 0.4 kcal/mol
- C1=C[C@@H]2N[C@@H]2C1: energy change 11.3 ± 0.4 kcal/mol   barrier 71.7 ± 0.4 kcal/mol

CC(C)(C)C1C=CC=C1
- CC(C)(C)C1=CC=CC1: energy change -2.3 ± 0.4 kcal/mol   barrier 27.0 ± 0.4 kcal/mol
- C1=CCC=C1.C=C(C)C: energy change 22.8 ± 0.4 kcal/mol   barrier 54.9 ± 0.4 kcal/mol
- CC1(C)C[C@@H]2C=C[C@H]1C2: energy change -2.2 ± 0.4 kcal/mol   barrier 64.0 ± 2.0 kcal/mol
- CC1(C)C[C@@H]2CC=C[C@@H]21: energy change 4.5 ± 0.4 kcal/mol   barrier 101.4 ± 0.4 kcal/mol

CC#CC1C=CC=C1
- CC#CC1=CC=CC1: energy change -7.4 ± 0.3 kcal/mol   barrier 24.6 ± 0.3 kcal/mol
- C=C=C1[C@H]2C=CC[C@@H]12: energy change 19.6 ± 0.3 kcal/mol   barrier 67.7 ± 0.3 kcal/mol

N#CC1C=CC=C1
- N#CC1=CC=CC1: energy change -6.2 ± 0.5 kcal/mol   barrier 26.7 ± 0.5 kcal/mol
- [C-]#[N+]C1C=CC=C1: energy change 24.1 ± 0.5 kcal/mol   barrier 62.8 ± 0.5 kcal/mol

CP(C)C1C=CC=C1
- CP(C)C1=CC=CC1: energy change -0.8 ± 0.6 kcal/mol   barrier 29.1 ± 0.6 kcal/mol
- C1=CCC=C1.C=PC: energy change 32.1 ± 0.6 kcal/mol   barrier 46.7 ± 0.6 kcal/mol

NCC1C=CC=C1
- NCC1=CC=CC1: energy change -1.5 ± 0.5 kcal/mol   barrier 28.1 ± 0.5 kcal/mol
- C=C1C=CC=C1.N: energy change 9.2 ± 0.5 kcal/mol   barrier 50.9 ± 0.5 kcal/mol
- C1=C[C@@H]2C[C@H]1CN2: energy change 2.7 ± 0.5 kcal/mol   barrier 65.2 ± 2.1 kcal/mol
- C1=C[C@@H]2CN[C@@H]2C1: energy change 10.8 ± 0.5 kcal/mol   barrier 71.1 ± 0.5 kcal/mol

CC(C)C1C=CC=C1
- CC(C)C1=CC=CC1: energy change -2.5 ± 0.3 kcal/mol   barrier 26.8 ± 0.3 kcal/mol
- C[C@@H]1C[C@H]2C=C[C@@H]1C2: energy change -2.9 ± 0.3 kcal/mol   barrier 63.8 ± 2.0 kcal/mol
- CC1(C)[C@@H]2C=CC[C@@H]21: energy change 7.8 ± 0.3 kcal/mol   barrier 73.4 ± 0.3 kcal/mol
- C[C@@H]1C[C@@H]2CC=C[C@@H]21: energy change 5.6 ± 0.3 kcal/mol   barrier 102.2 ± 0.4 kcal/mol

C1=CC(C2CO2)C=C1
- C1=CCC(C2CO2)=C1: energy change -2.0 ± 0.3 kcal/mol   barrier 29.0 ± 0.3 kcal/mol
- OCC=C1C=CC=C1: energy change -16.2 ± 0.3 kcal/mol   barrier 53.1 ± 0.3 kcal/mol
- O=CCC1C=CC=C1: energy change -21.3 ± 0.3 kcal/mol   barrier 60.8 ± 2.0 kcal/mol
- C=COC1C=CC=C1: energy change -1.3 ± 0.3 kcal/mol   barrier 64.7 ± 0.4 kcal/mol

CC(=O)NC1C=CC=C1
- CC(=O)NC1=CC=CC1: energy change -5.6 ± 0.6 kcal/mol   barrier 27.6 ± 0.6 kcal/mol
- C/C(O)=N\C1C=CC=C1: energy change 14.2 ± 0.6 kcal/mol   barrier 46.0 ± 0.6 kcal/mol
- C[C@@]12N[C@@H]3[C@@H](C=C[C@@H]31)O2: energy change 33.7 ± 0.6 kcal/mol   barrier 56.1 ± 0.7 kcal/mol
- O=C1C[C@@H]2C=CC[C@@H]2N1: energy change -18.0 ± 0.6 kcal/mol   barrier 58.5 ± 2.1 kcal/mol
- C=C(O)NC1C=CC=C1: energy change 26.0 ± 0.6 kcal/mol   barrier 66.8 ± 0.6 kcal/mol
- C.O=C=NC1C=CC=C1: energy change 16.9 ± 0.6 kcal/mol   barrier 86.7 ± 0.6 kcal/mol